Calculated reactions, lowest barriers found (electronic energies, gas phase; products apart, ions in contact; closed-shell steps only)

CC(Br)c1ccncc1
  Br.C=Cc1ccncc1   barrier 51.7 ± 0.7 kcal/mol, ΔE = 19.9 ± 0.7 kcal/mol
  CC(Br)=C1C=CNC=C1   barrier 103.0 ± 0.6 kcal/mol, ΔE = 18.3 ± 0.6 kcal/mol
NCCC(Br)C(N)=O
  N[C@]1(O)NCC[C@@H]1Br   barrier 41.8 ± 0.6 kcal/mol, ΔE = 8.6 ± 0.6 kcal/mol
  N=C(O)C(Br)CCN   barrier 48.8 ± 0.6 kcal/mol, ΔE = 13.9 ± 0.6 kcal/mol
  Br.NC/C=C/C(N)=O   barrier 53.3 ± 0.6 kcal/mol, ΔE = 20.2 ± 0.6 kcal/mol
  NC(=O)/C=C/C[NH3+].[Br-]   barrier 62.8 ± 0.6 kcal/mol, ΔE = 7.0 ± 0.6 kcal/mol
  NCC/C(Br)=C(/N)O   barrier 66.4 ± 0.6 kcal/mol, ΔE = 23.5 ± 0.6 kcal/mol
  C=CN.N/C(O)=C\Br   barrier 70.6 ± 0.6 kcal/mol, ΔE = 44.9 ± 0.6 kcal/mol
  N=C=O.NCCCBr   barrier 87.9 ± 0.6 kcal/mol, ΔE = 16.5 ± 0.6 kcal/mol
CCCC(Br)C#N
  Br.CC/C=C/C#N   barrier 58.2 ± 2.1 kcal/mol, ΔE = 14.5 ± 0.5 kcal/mol
  C=CC.N=C=CBr   barrier 72.5 ± 0.5 kcal/mol, ΔE = 52.5 ± 0.5 kcal/mol
  CCC(C#N)CBr   barrier 80.0 ± 0.6 kcal/mol, ΔE = -3.5 ± 0.5 kcal/mol
  CCCC1(Br)C=N1   barrier 84.5 ± 2.1 kcal/mol, ΔE = 38.2 ± 0.5 kcal/mol
  N=C1CCCC1Br   barrier 95.2 ± 0.5 kcal/mol, ΔE = -2.7 ± 0.5 kcal/mol